Computed reactions, easiest found (gas phase, electronic energies; relative to separate molecules; products apart, ions in contact; closed-shell steps only)

Reactions of CC/C(C(C)=O)=C(\Cl)OC
→ CCC(C)(C(C)=O)C(=O)Cl: activation energy 276 ± 3 kJ/mol; ΔE = -111 ± 3 kJ/mol
→ C=C(O)/C(CC)=C(/Cl)OC: activation energy 281 ± 3 kJ/mol; ΔE = +44 ± 3 kJ/mol
→ C=O.CC/C(=C\Cl)C(C)=O: activation energy 451 ± 3 kJ/mol; ΔE = +47 ± 3 kJ/mol
Reactions of CN1[C@@H]2CO[C@@H]2[C@@H]1S
→ CN[C@@H]1CO[C@@H]1C=S: activation energy 132 ± 2 kJ/mol; ΔE = -28 ± 2 kJ/mol
→ CN1[C@@H]2CS[C@H]1[C@H]2O: activation energy 245 ± 9 kJ/mol; ΔE = -122 ± 2 kJ/mol
→ CN(C=S)C1[CH-][OH+]C1: activation energy 264 ± 2 kJ/mol; ΔE = +193 ± 2 kJ/mol
→ C=O.CN1C=CC1S: activation energy 274 ± 9 kJ/mol; ΔE = +60 ± 2 kJ/mol
Reactions of C=NC(N)(Cl)SC
→ C=NC(=N)SC.Cl: activation energy 39 ± 2 kJ/mol; ΔE = +26 ± 2 kJ/mol
→ C/N=C(/N)Cl.C=S: activation energy 149 ± 2 kJ/mol; ΔE = +54 ± 2 kJ/mol
→ C=NC(C)(N)SCl: activation energy 167 ± 2 kJ/mol; ΔE = -8 ± 2 kJ/mol
→ C/N=C(\N)Cl.C=S: activation energy 177 ± 2 kJ/mol; ΔE = +69 ± 2 kJ/mol
→ CSC(=N)NCCl: activation energy 220 ± 2 kJ/mol; ΔE = -61 ± 2 kJ/mol
→ C=NC(=N)[SH+]C.[Cl-]: activation energy 254 ± 2 kJ/mol; ΔE = +152 ± 2 kJ/mol
Reactions of CC1=C(O)C1F.S=CCC1CN1
→ CC(=C=O)CF.S=CCC1CN1: activation energy 77 ± 4 kJ/mol; ΔE = -128 ± 4 kJ/mol
Reactions of C[C@@H]1C2=C([SiH3])CCC[C@@H]21
→ C/C=C1/CCCC=C1[SiH3]: activation energy 192 ± 9 kJ/mol; ΔE = -120 ± 3 kJ/mol
Reactions of COCC(C)=C=O.[CH2-][S+](C)C
→ COC/C(C)=C(\[O-])C[S+](C)C: activation energy 6 ± 3 kJ/mol; ΔE = -102 ± 3 kJ/mol
Reactions of N[C@@]1(O)[C@@H](F)[C@@]1(Cl)[C@@H](S)C=S
→ O[C@@]12[NH2+][C@@H]([S-])[C@H](S)[C@]1(Cl)[C@@H]2F: activation energy 76 ± 3 kJ/mol; ΔE = +72 ± 3 kJ/mol
→ Cl.NC(=O)/C(=C/F)C(S)C=S: activation energy 113 ± 3 kJ/mol; ΔE = -89 ± 3 kJ/mol
→ N[C@@]1(O)[C@@H](F)[C@@]1(Cl)/C(S)=C\S: activation energy 257 ± 3 kJ/mol; ΔE = -6 ± 3 kJ/mol
→ N=C1[C@@H](F)[C@@]1(Cl)[C@@H](S)C=S.O: activation energy 276 ± 3 kJ/mol; ΔE = +123 ± 3 kJ/mol
Reactions of C=CC1C=C1/N=C\C
→ C=C/C=C\[C]/N=C\C: activation energy 86 ± 3 kJ/mol; ΔE = -30 ± 2 kJ/mol